Addition, calculated (gas phase, electronic energies; relative to the pair in contact; closed-shell steps only; from a machine-learned potential)

(barrier; kJ/mol)
O=[N+]([O-])c1ccccn1.[O-]O → O=[N+]([O-])C1=CC=CC(OO)[N-]1: 26 ± 3
CC(=O)Cc1ccccn1.[C-]#N → CC([O-])(C#N)Cc1ccccn1: 54 ± 4
Clc1ccc(-c2ccccn2)cc1.[CH2-]C#N → N#CCC1(c2ccccn2)C=C[C-](Cl)C=C1: 67 ± 5
CC#[O+].N#Cc1ccccn1 → [O+]#CCN=C=C1CC=CC=N1: 302 ± 3
C=[NH2+].FC(F)(F)c1ccccn1 → C=[NH+]C1C=NC(C(F)(F)F)=CC1: 325 ± 4
C=CCc1ccccn1.[OH-] → [CH2-]C(O)Cc1ccccn1: 71 ± 3
C=[N+](C)C.CC(=O)Br → C[N+](C)=CC(C)(O)Br: 307 ± 2
C=C(C)c1ccccn1.[CH2-]C#N → C/C(CCC#N)=C1\C=CC=C[N-]1: 21 ± 4
COC(=O)c1ccccn1.[F-] → COC(=O)C1=CC=CC(F)[N-]1: 53 ± 3
[O-]O.c1ccncc1 → OOC1C=CC=N[CH-]1: 44 ± 2